Isomers, calculated energies in kcal/mol (gas phase, no zero-point energy; best shapes found; from a machine-learned potential)

CC(=O)[C@@]1(C)N[C@H](C)CCO1  0.0
C[C@H]1N[C@@]2(C)OC[C@@H]1[C@]2(C)O  0.1 ± 0.8
C=C(O)[C@@]1(C)N[C@H](C)CCO1  10.2 ± 0.8
C=C(O)C(C)(/N=C/C)OCC  23.3 ± 0.8
C=C[C@@H](C)N[C@@](C)(O)C(=C)O  27.6 ± 0.8
C=CCCOC(C)(N)C(=C)O  29.0 ± 0.8

C=C/C(=C\S)C(=S)Cl  0.0
C=C(/C=C/S)C(=S)Cl  3.3 ± 0.6
S=C=C(Cl)C/C=C/S  13.5 ± 0.6
S=CC1C/C1=C(/S)Cl  23.4 ± 0.6
S=C(Cl)[C@@]12C[C@@H]1[C@@H]2S  23.4 ± 0.6
S[C@@]1(Cl)S[C@H]2[C@H]3C[C@]321  42.1 ± 0.6

O=C1OCCNC1O  0.0
C=CNC(O)C(=O)O  0.3 ± 0.6
NCCOC(=O)C=O  7.4 ± 0.6
O=CCNC(O)C=O  17.5 ± 0.6
O[C@@]12OCCN[C@@H]1O2  23.6 ± 0.6
O[C@@H]1N2CCO[C@]12O  33.3 ± 0.6

CSCC1=NN=C(C)C1  0.0
C[C@@]12CSC[C@]1(N=N)C2  16.5 ± 0.6
CC12CSCC(=NN1)C2  18.6 ± 0.6
C=C1CC(C)(C[S-])[NH+]=N1  43.4 ± 2.1